Isomers, calculated energies in eV (gas phase, electronic energies; best shapes found; machine-learned potential)

isomer,energy
CPC1CCN(/C=C/N)C1,0.00
C=CC(C/N=C\CN)PC,0.59 ± 0.03
CCN(/C=C/N)C/C=P/C,0.71 ± 0.03

isomer,energy
C/N=C1\CSCC1CCO,0.00
CN[C@@]12CSC[C@H]1CCO2,0.07 ± 0.03
C/N=C1\CSCCCCO1,0.30 ± 0.03
C/N=C1/CSCCCCO1,0.30 ± 0.03

isomer,energy
C=C=NCC=C=O,0.00
C#CN1CC1C=O,1.21 ± 0.02
C#C[N+](=C)/C=C/[O-],2.03 ± 0.02
C#CN1[C@@H]2CO[C@@H]21,2.26 ± 0.02

isomer,energy
CC1=[S+]C=C([S-])CC1,0.00
CC1=[S+]/C(=C\[S-])CC1,0.25 ± 0.09
CC12CCC(=CS1)S2,0.89 ± 0.03